Calculated barriers (gas phase, no zero-point energy; closed-shell steps only; from a machine-learned potential)

{
 "reactant": "COC(=O)/C=C/c1cccs1",
 "reactions_kcal_mol": [
  {
   "product": "C=C=CC(=S)/C=C/C(=O)OC",
   "barrier": 109,
   "error": 1
  }
 ]
}

{
 "reactant": "O=C(/C=C/C1CC1)OCBr",
 "reactions_kcal_mol": [
  {
   "product": "C=CC/C=C/C(=O)OCBr",
   "barrier": 59,
   "error": 2
  },
  {
   "product": "O/C(=C\\[C@H]1[C@H]2C[C@@H]12)OCBr",
   "barrier": 65,
   "error": 1
  },
  {
   "product": "OC(=C=CC1CC1)OCBr",
   "barrier": 76,
   "error": 1,
   "type": "[1,3] hydrogen shift"
  }
 ]
}

{
 "reactant": "O=C(/C=C/c1ccco1)OCCl",
 "reactions_kcal_mol": [
  {
   "product": "O=CCl.O[C]/C=C/c1ccco1",
   "barrier": 93,
   "error": 1
  },
  {
   "product": "O=CC=C=C/C=C/C(=O)OCCl",
   "barrier": 95,
   "error": 1
  },
  {
   "product": "O=C(C=C=C1C=CCO1)OCCl",
   "barrier": 104,
   "error": 1,
   "type": "[1,5] hydrogen shift"
  },
  {
   "product": "O=C(C=C=C1CC=CO1)OCCl",
   "barrier": 104,
   "error": 1,
   "type": "[1,3] hydrogen shift"
  }
 ]
}

{
 "reactant": "CO/C=C/C(=O)OC[Si](C)(C)C",
 "reactions_kcal_mol": [
  {
   "product": "COC1C=C(OC[Si](C)(C)C)O1",
   "barrier": 51,
   "error": 1,
   "type": "ring closure (ring of 4)"
  },
  {
   "product": "CC(C=O)C(=O)OC[Si](C)(C)C",
   "barrier": 75,
   "error": 1,
   "type": "[1,3] shift of a group"
  }
 ]
}

{
 "reactant": "COC(=O)/C=C\\c1ccc(C#N)cc1",
 "reactions_kcal_mol": [
  {
   "product": "N#CC1=CC2COC(=O)CC=C2C=C1",
   "barrier": 70,
   "error": 2
  }
 ]
}

{
 "reactant": "CP(C)COC(=O)/C=C/C1CO1",
 "reactions_kcal_mol": [
  {
   "product": "CC(=O)/C=C/C(=O)OCP(C)C",
   "barrier": 65,
   "error": 2
  },
  {
   "product": "CP1COC(=O)C[C@@H]([C@H]2CO2)C1",
   "barrier": 98,
   "error": 1
  }
 ]
}

{
 "reactant": "C=CC(=O)OCCO",
 "reactions_kcal_mol": [
  {
   "product": "C=CC1(O)OCCO1",
   "barrier": 46,
   "error": 1
  },
  {
   "product": "C=CC(=O)O.C=CO",
   "barrier": 56,
   "error": 1
  },
  {
   "product": "O=C1CCOCCO1",
   "barrier": 63,
   "error": 1
  },
  {
   "product": "CC=C=O.O=CCO",
   "barrier": 67,
   "error": 1
  }
 ]
}

{
 "reactant": "N#C/C=C\\C(=O)OC[N+](=O)[O-]",
 "reactions_kcal_mol": [
  {
   "product": "N#C[C@@H]1ON2COC(=O)[C@H]1O2",
   "barrier": 43,
   "error": 1
  },
  {
   "product": "C=O.N#C/C=C\\C(=O)ON=O",
   "barrier": 48,
   "error": 1,
   "type": "loss of formaldehyde"
  },
  {
   "product": "C=O.N#CC(C=C=O)ON=O",
   "barrier": 61,
   "error": 1,
   "type": "loss of formaldehyde"
  },
  {
   "product": "N#C/C=C\\C(=O)OCON=O",
   "barrier": 62,
   "error": 1,
   "type": "[1,2] shift of a group"
  },
  {
   "product": "C=O.N#CC=C=C=O.O=NO",
   "barrier": 72,
   "error": 1
  }
 ]
}

{
 "reactant": "N#CCOC(=O)/C=C/CF",
 "reactions_kcal_mol": [
  {
   "product": "C=C=CC(=O)OCC#N.F",
   "barrier": 77,
   "error": 1,
   "type": "loss of hydrogen fluoride"
  },
  {
   "product": "N#CCO/C(O)=C/C=C\\F",
   "barrier": 78,
   "error": 1,
   "type": "[1,5] hydrogen shift"
  },
  {
   "product": "C=C=NOC(=O)/C=C/CF",
   "barrier": 80,
   "error": 1,
   "type": "[3,3] sigmatropic shift"
  },
  {
   "product": "N#CCO.O=C=C=CCF",
   "barrier": 83,
   "error": 1
  },
  {
   "product": "N=C1COC(=C=CCF)O1",
   "barrier": 103,
   "error": 1
  }
 ]
}

{
 "reactant": "CC/C=C/C(=O)OCc1ccco1",
 "reactions_kcal_mol": [
  {
   "product": "CC[C@@H]1C=C2OC[C@@]3(OC=C[C@@H]13)O2",
   "barrier": 72,
   "error": 1
  },
  {
   "product": "CC[C@@H]1[C@H]2C(=O)OC[C@@]13C=C[C@@H]2O3",
   "barrier": 76,
   "error": 1
  },
  {
   "product": "C=C.C=CC(=O)OCc1ccco1",
   "barrier": 79,
   "error": 2,
   "type": "loss of ethylene"
  },
  {
   "product": "CCC=C=C=O.OCc1ccco1",
   "barrier": 85,
   "error": 1
  }
 ]
}

{
 "reactant": "C=CCOC(=O)/C=C/CCO",
 "reactions_kcal_mol": [
  {
   "product": "C=C=C.O=C(O)/C=C/CCO",
   "barrier": 67,
   "error": 1
  },
  {
   "product": "OCC/C=C/C1(O)CC=CO1",
   "barrier": 75,
   "error": 2
  }
 ]
}

{
 "reactant": "C#CCOC(=O)/C=C/CN",
 "reactions_kcal_mol": [
  {
   "product": "C=C=COC(=O)/C=C/CN",
   "barrier": 44,
   "error": 1,
   "type": "[3,3] sigmatropic shift"
  },
  {
   "product": "NCC1C=C2COC(=C1)O2",
   "barrier": 76,
   "error": 1
  },
  {
   "product": "C#CCOC(=O)C=C.C=N",
   "barrier": 110,
   "error": 1
  }
 ]
}